[1,3] shift of a group, calculated (gas phase, no zero-point energy; closed-shell steps only; from a machine-learned potential)

barrier, reaction energy in kJ/mol
CN1CCC(=O)N1C>>COC1=NN(C)CC1  321 ± 2  58 ± 2
CSC(=N)C1(N=S)CO1>>CSC(=N)C1=NSOC1  177 ± 9  -161 ± 9
O=NC1=CCC1(Cl)N=O>>O=NC1=CCC(Cl)=NO1  250 ± 9  -143 ± 9
CC=C=C=C(N)SCC>>CC=C=C(CC)C(N)=S  241 ± 9  -111 ± 3
CC1(F)CNC(S)=N1>>CC1=NC(F)(S)NC1  185 ± 2  26 ± 2
BrC1=C[C@H]2CC[C@@H]1C2>>Br[C@@]12C=CCC[C@@H]1C2  257 ± 9  42 ± 2
C#CC1=C[C@H]2CC[C@@H]1C2>>C#C[C@@]12C=CCC[C@@H]1C2  249 ± 8  51 ± 2
CN=C=C(C)CBr>>C=C(C)/C(Br)=N/C  85 ± 2  -57 ± 2
O=C=N[C@@]1(Br)[C@H]2C[C@H]21>>O=C(Br)/N=C1/[C@@H]2C[C@H]12  136 ± 3  38 ± 2
ClC1=CC(Cl)N=N1>>ClC1(Cl)C=CN=N1  242 ± 9  13 ± 2